Calculated reactions, lowest barriers found (gas phase, no zero-point energy; reactants and products apart; closed-shell steps only)

# BrCC1C=CS1.C/C(O)=C(/N)F
- CC(=O)[C@](N)(F)[C@H]1C[C@@H](CBr)S1: barrier 21 ± 1 kcal/mol, reaction energy -40 ± 1 kcal/mol  (addition)
- CC(=O)[C@](N)(F)[C@@H]1C[C@@H](CBr)S1: barrier 23 ± 1 kcal/mol, reaction energy -42 ± 1 kcal/mol  (addition)
- CC(=O)[C@](N)(F)[C@@H]1CS[C@H]1CBr: barrier 27 ± 1 kcal/mol, reaction energy -40 ± 1 kcal/mol  (addition)
- CC(=O)[C@](N)(F)[C@H]1CS[C@@H]1CBr: barrier 29 ± 1 kcal/mol, reaction energy -41 ± 1 kcal/mol  (addition)

# CO[C@]12C[C@H](S1)[C@@H]2F
- CO/C(=C\F)CC=S: barrier 32 ± 1 kcal/mol, reaction energy -12 ± 1 kcal/mol
- C=C(OC)C(F)C=S: barrier 41 ± 1 kcal/mol, reaction energy -16 ± 1 kcal/mol
- C=CC(F)C(=S)OC: barrier 44 ± 1 kcal/mol, reaction energy -28 ± 1 kcal/mol

# C1=CC12CC2.C1=CNCC1
- C1=NCC[C@H]1[C@H]1CC12CC2: barrier 18 ± 1 kcal/mol, reaction energy -60 ± 1 kcal/mol  (addition)
- CCC1=CC1N1C=CCC1: barrier 36 ± 1 kcal/mol, reaction energy -43 ± 1 kcal/mol

# C=C([C@@H](O)F)[C@H](O)OCC
- C=C(C=O)C(O)OCC.F: barrier 42 ± 1 kcal/mol, reaction energy +11 ± 1 kcal/mol  (loss of hydrogen fluoride)
- C/C(=C/O)C(O)F.CC=O: barrier 48 ± 1 kcal/mol, reaction energy +6 ± 1 kcal/mol  (loss of acetaldehyde)
- CCOC(O)/C(=C\O)CF: barrier 55 ± 1 kcal/mol, reaction energy +2 ± 1 kcal/mol  ([1,3] shift of a group)
- CCOC(=O)[C@@H](C)[C@@H](O)F: barrier 74 ± 1 kcal/mol, reaction energy -33 ± 1 kcal/mol
- O[C@@H](F)[C@H]1CCCO[C@H]1O: barrier 104 ± 1 kcal/mol, reaction energy -22 ± 1 kcal/mol

# C#C/N=C/C.C=C1C=CC1S
- C=C1[C@H](S)[C@@H]2[C@H]1C=C=N[C@H]2C: barrier 21 ± 1 kcal/mol, reaction energy -30 ± 1 kcal/mol  ([4+2] cycloaddition)
- C=C1[C@H](S)[C@@H]2[C@@H](C)N=C=C[C@H]12: barrier 22 ± 1 kcal/mol, reaction energy -32 ± 1 kcal/mol  ([4+2] cycloaddition)
- C[C@H]1N=C=CC[C@@]12C=C[C@H]2S: barrier 25 ± 1 kcal/mol, reaction energy -22 ± 1 kcal/mol  ([4+2] cycloaddition)
- C=CN=C=C[C@H]1C=C(C)[C@@H]1S: barrier 35 ± 1 kcal/mol, reaction energy -37 ± 1 kcal/mol  (addition)
- C#CN(C=C)C[C@H]1C=C[C@@H]1S: barrier 42 ± 1 kcal/mol, reaction energy -14 ± 1 kcal/mol  (addition)

# COC(CPN)NS
- CO.NPC/C=N\S: barrier 57 ± 1 kcal/mol, reaction energy +13 ± 1 kcal/mol  (loss of methanol)
- CO.NPC/C=N/S: barrier 57 ± 1 kcal/mol, reaction energy +12 ± 1 kcal/mol  (loss of methanol)
- CNS.NPCC=O: barrier 68 ± 1 kcal/mol, reaction energy +8 ± 1 kcal/mol
- CO/C=N\S.CPN: barrier 86 ± 1 kcal/mol, reaction energy +11 ± 1 kcal/mol

# NOC1(CP)Nc2nonc2O1
- PC[C@]12N[C@@]3(NON=C3O1)NO2: barrier 85 ± 1 kcal/mol, reaction energy +24 ± 1 kcal/mol
- CP.NOc1nc2nonc2o1: barrier 101 ± 1 kcal/mol, reaction energy +19 ± 1 kcal/mol

# COC1(OC)CCN1
- CO.COC1=NCC1: barrier 50 ± 1 kcal/mol, reaction energy +14 ± 1 kcal/mol  (loss of methanol)
- CO.COC1=CCN1: barrier 57 ± 1 kcal/mol, reaction energy +30 ± 1 kcal/mol  (loss of methanol)
- C=C(OC)OC.C=N: barrier 63 ± 2 kcal/mol, reaction energy +23 ± 1 kcal/mol  (retro-[2+2] cycloaddition)
- CNCCC(=O)OC: barrier 70 ± 1 kcal/mol, reaction energy -31 ± 1 kcal/mol
- C=C.COC(=N)OC: barrier 72 ± 1 kcal/mol, reaction energy +5 ± 1 kcal/mol  (retro-[2+2] cycloaddition)
- COC1(OC)[CH-]C[NH2+]1: barrier 84 ± 1 kcal/mol, reaction energy +63 ± 1 kcal/mol  (hydrogen shift)

# CCCCC1(C)CC1
- C=CC1(C)CC1.CC: barrier 93 ± 2 kcal/mol, reaction energy +22 ± 1 kcal/mol  (loss of ethane)

# CC1=C(CN)C(O)=CCC1S
- C[C@]12S[C@H]1CCC(O)=C2CN: barrier 31 ± 1 kcal/mol, reaction energy +2 ± 1 kcal/mol
- CC1=CCC(S)C(O)=C1CN: barrier 41 ± 1 kcal/mol, reaction energy 0 ± 1 kcal/mol  ([1,5] shift of a group)
- CC1=C(S)CCC(O)=C1CN: barrier 46 ± 1 kcal/mol, reaction energy -2 ± 1 kcal/mol  ([1,5] hydrogen shift)
- CC1=C(CN)C(=O)CCC1S: barrier 60 ± 1 kcal/mol, reaction energy -8 ± 1 kcal/mol  ([1,3] hydrogen shift)
- C[C@]12C(CN)=C(O)C[C@H]1[C@H]2S: barrier 72 ± 1 kcal/mol, reaction energy +12 ± 1 kcal/mol

# CC[C@]1(Br)OC[C@H](C)[C@@H]1N
- Br.C/C=C1\OC[C@H](C)[C@@H]1N: barrier 29 ± 1 kcal/mol, reaction energy +21 ± 1 kcal/mol  (loss of hydrogen bromide)
- CCCOC(Br)(C=N)CC: barrier 101 ± 1 kcal/mol, reaction energy +16 ± 1 kcal/mol

# C/C=N/C(=C=N)CCO
- CC1N=C(CCO)C1=N: barrier 31 ± 1 kcal/mol, reaction energy -10 ± 1 kcal/mol  (ring closure (ring of 4))
- CC/N=C(\C#N)CCO: barrier 32 ± 1 kcal/mol, reaction energy -25 ± 1 kcal/mol  ([1,5] hydrogen shift)
- C=C(C=N)/N=C/C.C=O: barrier 44 ± 1 kcal/mol, reaction energy +10 ± 1 kcal/mol  (loss of formaldehyde)
- C/C=N/C(C#N)CCO: barrier 46 ± 1 kcal/mol, reaction energy -25 ± 1 kcal/mol
- C/C=N/C1CCOC1=N: barrier 60 ± 1 kcal/mol, reaction energy -31 ± 1 kcal/mol
- C/C=[NH+]/[C-](C#N)CCO: barrier 60 ± 1 kcal/mol, reaction energy -3 ± 1 kcal/mol  ([1,4] hydrogen shift)
- C=CNC(=C=N)CCO: barrier 68 ± 1 kcal/mol, reaction energy +6 ± 1 kcal/mol  ([1,3] hydrogen shift)